Calculated relative energies of isomers, kcal/mol (gas phase, no zero-point energy; best shapes found; machine-learned potential, ±0.6 kcal/mol)

| isomer | energy |
|---|---|
| CC(C)C(Cl)C=N | 0.0 |
| CC(C)/C=C(\N)Cl | 1.4 |
| C=CCCC(N)Cl | 2.4 |
| C[C@H]1C[C@@H]1[C@H](N)Cl | 6.4 |

| isomer | energy |
|---|---|
| O=[N+]([O-])CCCO | 0.0 |
| O=NOCCCO | 3.0 |
| [O-]/[N+](O)=C\CCO | 12.6 |
| [O-]/[N+](O)=C/CCO | 14.8 |

| isomer | energy |
|---|---|
| CC1=NNCCC1=N | 0.0 |
| CC1=NNCC=C1N | 4.3 |
| CC1=NN=CCC1N | 8.9 |
| CC1=C(N)CCN=N1 | 9.3 |
| C=N/N=C(/C)C(=C)N | 20.4 |
| C[C@H]1N2N=CC[C@]12N | 20.7 |
| CC1=NN2C[C@H]2[C@H]1N | 24.6 |

| isomer | energy |
|---|---|
| CN1CCCC(C)(N)S1 | 0.0 |
| C=NCCCC(C)(N)S | 7.5 |
| CCCN(C)SC(C)=N | 11.4 |
| C=CCC(C)(N)SNC | 15.7 |
| C=C(N)SN(C)CCC | 18.3 |

| isomer | energy |
|---|---|
| NSN1C(=O)SCN1C=O | 0.0 |
| C=NC1OC(=O)SN1SN | 13.2 |
| NSN1C(=O)OC1N1CS1 | 21.1 |
| NSN1C2OC(=O)SCN21 | 34.5 |
| O=C1NSN2C(O1)N2CS | 38.8 |

| isomer | energy |
|---|---|
| N#CCC(CO)Cc1ccco1 | 0.0 |
| N#CC[C@H]1CO[C@@]2(CC=CO2)C1 | 1.8 |
| N#C[C@H]1[C@H](CO)C[C@]12C=CCO2 | 22.9 |
| C=C=CC(=O)CC(CO)CC#N | 26.3 |
| N#CC[C@]1(CO)C[C@@]12C=CCO2 | 28.8 |
| N#CCC(C=C=CCC=O)CO | 32.3 |
| OC[C@H]1C=C=N[C@H]2C=CO[C@@H]2C1 | 50.9 |